Calculated barriers (gas phase, electronic energies; closed-shell steps only; machine-learned potential)

reactant: C1O[CH2:1][CH:2]([Br:3])O1
product: C1O[CH:1]=[CH:2]O1.[BrH:3]
bonds: broken C1–H4, C2–Br3; formed Br3–H4
barrier: 43 ± 1 kcal/mol

reactant: C1O[CH2:1][O:3][CH:2]1[Br:4]
product: C(O[CH2:1][Br:4])[CH:2]=[O:3]
bonds: broken C1–O3, C2–Br4; formed C1–Br4
barrier: 47 ± 1 kcal/mol

reactant: Br[CH:4]1[CH2:3][O:2][CH2:1][O:5]1
product: Br[CH2:4][CH:3]=[O:2].[CH2:1]=[O:5]
bonds: broken C1–O2, C3–H6, C4–O5; formed C4–H6
barrier: 82 ± 1 kcal/mol

reactant: Br[CH:2]1[CH2:1]OC[O:3]1
product: Br/[CH:2]=[CH:1]/OC[OH:3]
bonds: broken C1–H4, C2–O3; formed O3–H4
barrier: 86 ± 1 kcal/mol

* * *

reactant: c1cc[cH:4]c([O:3][CH:2]2OCO[CH2:1]2)c1
product: C1=CC(=[O:3])[CH2:4]C=C1.C1O[CH:1]=[CH:2]O1
bonds: broken C1–H5, C2–O3; formed C4–H5
barrier: 64 ± 1 kcal/mol

reactant: c1ccc([O:3][CH:2]2OCO[CH2:1]2)cc1
product: C1O[CH:1]=[CH:2]O1.c1ccc([OH:3])cc1
bonds: broken C1–H4, C2–O3; formed O3–H4
barrier: 67 ± 1 kcal/mol

reactant: c1ccc(O[CH:2]2CO[CH2:1][O:3]2)cc1
product: c1ccc(O[CH2:2]CO[CH:1]=[O:3])cc1
bonds: broken C1–H4, C2–O3; formed C2–H4
barrier: 84 ± 1 kcal/mol

reactant: c1ccc(OC2O[CH2:1][O:2][CH2:3]2)cc1
product: c1ccc(OC(O[CH:1]=[O:2])[CH3:3])cc1
bonds: broken C1–H4, O2–C3; formed C3–H4
barrier: 86 ± 2 kcal/mol

reactant: c1ccc(O[CH:3]2OC[O:1][CH2:2]2)cc1
product: c1ccc(O[C:3](OC[OH:1])=[CH2:2])cc1
bonds: broken O1–C2, C3–H4; formed O1–H4
barrier: 92 ± 1 kcal/mol

* * *

reactant: Nc1ccc([CH:2]2CO[CH2:1][O:3]2)[cH:4]c1
product: NC1=C[CH2:4]/C(=[CH:2]\CO[CH:1]=[O:3])C=C1
bonds: broken C1–H5, C2–O3; formed C4–H5
barrier: 59 ± 1 kcal/mol

reactant: c1cc([NH2:2])[cH:1]cc1C1COCO1
product: C1=CC(=[NH:2])[CH2:1]C=C1C1COCO1
bonds: broken N2–H3; formed C1–H3
barrier: 81 ± 1 kcal/mol

reactant: Nc1ccc(C2O[CH2:1][O:2][CH2:3]2)cc1
product: Nc1ccc(C(O[CH:1]=[O:2])[CH3:3])cc1
bonds: broken C1–H4, O2–C3; formed C3–H4
barrier: 85 ± 2 kcal/mol

reactant: Nc1cc[c:3]([CH:2]2OCO[CH2:1]2)cc1
product: C1O[CH:1]=[CH:2]O1.Nc1cc[cH:3]cc1
bonds: broken C1–H4, C2–C3; formed C3–H4
barrier: 117 ± 1 kcal/mol

* * *

reactant: C1O[CH2:1][CH:2]([Cl:3])O1
product: C1O[CH:1]=[CH:2]O1.[ClH:3]
bonds: broken C1–H4, C2–Cl3; formed Cl3–H4
barrier: 47 ± 1 kcal/mol

reactant: Cl[CH:2]1CO[CH2:1][O:3]1
product: Cl[CH2:2]CO[CH:1]=[O:3]
bonds: broken C1–H4, C2–O3; formed C2–H4
barrier: 85 ± 2 kcal/mol

reactant: Cl[CH:2]1[CH2:1]OC[O:3]1
product: Cl/[CH:2]=[CH:1]\OC[OH:3]
bonds: broken C1–H4, C2–O3; formed O3–H4
barrier: 87 ± 1 kcal/mol

reactant: ClC1[CH2:3][O:2][CH2:1][O:4]1
product: ClC1[CH2:3][O:4]1.[CH2:1]=[O:2]
bonds: broken C1–O4, O2–C3; formed C3–O4
barrier: 89 ± 1 kcal/mol